Isomers by computed energy, kJ/mol (gas phase, no zero-point energy; best shapes found; ±2 kJ/mol)

CC1=CCCC1(C)F < C=CC/C(C)=C(\C)F < C[C@@]1(F)C[C@@H]2C[C@@]21C
0, 92, 117